Computed reactions, easiest found (gas phase, electronic energies; products apart; closed-shell steps only)

C=C(P)NCCC
* C=C([PH-])[NH2+]CCC, energy change 36.8 ± 0.5 kcal/mol, Ea = 51.1 ± 0.5 kcal/mol  ([1,3] hydrogen shift)
* CCCNC(C)=P, energy change -7.5 ± 0.5 kcal/mol, Ea = 52.0 ± 0.5 kcal/mol  ([1,3] hydrogen shift)
* CCCNC1CP1, energy change 3.0 ± 0.5 kcal/mol, Ea = 59.1 ± 0.5 kcal/mol
* CCC/N=C(/C)P, energy change -3.5 ± 0.5 kcal/mol, Ea = 61.1 ± 0.5 kcal/mol  ([1,3] hydrogen shift)
* C=NC(=C)P.CC, energy change 23.3 ± 0.5 kcal/mol, Ea = 106.7 ± 0.5 kcal/mol  (loss of ethane)

C/C(C=N)=C\NN
* C/C(=C/N)C1NN1, energy change 9.8 ± 0.5 kcal/mol, Ea = 59.3 ± 0.6 kcal/mol
* CC(C=N)/C=N/N, energy change -3.6 ± 0.5 kcal/mol, Ea = 61.1 ± 0.5 kcal/mol  ([1,3] hydrogen shift)
* CC(/C=N\N)=C/N, energy change -8.9 ± 0.5 kcal/mol, Ea = 66.2 ± 0.5 kcal/mol  ([1,5] hydrogen shift)

C=C=CC1=C(N)CBC=C1C
* C=C=CC1=C(C)CBC=C1N, energy change -1.3 ± 0.8 kcal/mol, Ea = 28.3 ± 0.8 kcal/mol
* C=C/C=C1\C(=N)CBC=C1C, energy change -11.0 ± 0.8 kcal/mol, Ea = 37.0 ± 0.8 kcal/mol  ([1,5] hydrogen shift)

CC(CP)SCN
* C=N.CC(S)CP, energy change 21.3 ± 0.5 kcal/mol, Ea = 51.1 ± 0.5 kcal/mol
* CC(=S)CP.CN, energy change 16.8 ± 0.5 kcal/mol, Ea = 58.0 ± 0.5 kcal/mol  (loss of methylamine)
* C/C=C/P.NCS, energy change 21.2 ± 0.5 kcal/mol, Ea = 67.0 ± 0.5 kcal/mol
* CC1CPCS1.N, energy change -11.3 ± 0.5 kcal/mol, Ea = 67.3 ± 2.1 kcal/mol  (loss of ammonia)
* NCSCCCP, energy change 1.1 ± 0.5 kcal/mol, Ea = 97.2 ± 0.5 kcal/mol